Loss of water: 10 computed examples (electronic energies, gas phase; products apart; closed-shell steps only; ±2 kJ/mol)

(barrier, reaction energy; kJ/mol)
C[C@@H](N)[C@H](O)CF → C/C(N)=C\CF.O: 331, 42
CCC(O)(CCOC)OC → C/C=C(\CCOC)OC.O: 287, 80
OC1OCNC=C1Cl → ClC1=COCN=C1.O: 227, 51
OC/C(F)=C1\CS1 → C=C(F)C1=CS1.O: 323, 128
CC(O)(S)CCO → CC(=S)CCO.O: 145, 48
C=C[C@@H]1CC(O)(O)O[C@H]1O → C=C[C@@H]1CC(=O)O[C@H]1O.O: 200, -1
C=C(O)C1(C)NN1 → C#CC1(C)NN1.O: 382, 149
C/C(=C/O)C(O)(O)F → C/C(C=O)=C(/O)F.O: 150, 28
OCC1=C(O)CCC1O → C=C1C(=O)CCC1O.O: 129, 16
COCC(O)=C=O → COC=C=C=O.O: 333, 14